Calculated reaction path (gas phase, no zero-point energy; ±3 kJ/mol)

C=C(N)/C(F)=C(/OO)SS → CC1(N)C(F)=C(OO)S1=S

Reactant (Å):
C 0.620 1.068 1.389
C -0.269 1.165 0.392
N -1.193 2.196 0.239
C -0.238 0.211 -0.726
F -0.016 0.778 -1.933
C -0.372 -1.125 -0.679
O -0.159 -1.926 -1.769
O 1.143 -1.621 -2.347
S -1.053 -1.943 0.704
S 0.508 -3.096 1.364
H 1.386 0.311 1.357
H 0.605 1.756 2.222
H -1.301 2.779 1.053
H -2.081 1.914 -0.143
H 0.904 -0.918 -2.966
H 1.062 -2.179 2.174

Transition state (Å), 77 kJ/mol above it:
C 0.836 0.553 1.412
C -0.201 0.848 0.511
N -1.167 1.761 0.767
C -0.180 0.223 -0.827
F 0.259 0.989 -1.847
C -0.440 -1.086 -0.917
O -0.242 -1.936 -1.957
O 0.965 -1.542 -2.677
S -1.223 -1.728 0.519
S 0.281 -2.359 1.694
H 1.801 0.360 0.957
H 0.873 1.148 2.320
H -1.209 2.166 1.686
H -2.040 1.686 0.277
H 0.588 -0.995 -3.378
H 0.642 -0.716 1.789

Product (Å), at 33 kJ/mol:
C 0.912 0.654 1.513
C -0.244 0.603 0.556
N -1.137 1.666 0.695
C 0.030 0.196 -0.846
F 0.515 1.026 -1.765
C -0.345 -1.080 -0.946
O -0.315 -2.055 -1.861
O 0.725 -1.719 -2.826
S -1.043 -1.303 0.673
S -0.013 -2.585 1.712
H 1.595 1.447 1.205
H 0.559 0.865 2.523
H -1.338 1.926 1.648
H -1.971 1.602 0.133
H 0.179 -1.573 -3.610
H 1.441 -0.297 1.527

Bond lengths, start to saddle to product (Å; atoms in order): S10–H16 1.34, 1.69, 2.72; C1–H16 3.37, 1.34, 1.09; C2–S9 3.22, 2.77, 2.07